Computed barriers for different R in [R]C#C with hydrogen bromide (addition) (gas phase, electronic energies; relative to separate molecules; lowest routes found; machine-learned potential)

R = dimethylamino: Br.C#CN(C)C → C=C(Br)N(C)C

barrier, reaction energy (kcal/mol)
R = dimethylamino, -0.9 ± 0.4, -36.6 ± 0.5
R = amino, 10.2 ± 0.3, -36.6 ± 0.3
R = acetamido, 16.1 ± 0.5, -36.2 ± 0.5
R = benzyl, 33.6 ± 0.7, -33.6 ± 0.7
R = chloromethyl, 36.6 ± 0.4, -34.4 ± 0.4
R = dihydroxyboryl, 37.1 ± 0.6, -29.4 ± 0.5
R = silyl, 37.2 ± 0.3, -25.6 ± 0.3
R = acetyl, 38.7 ± 0.5, -34.4 ± 0.5
R = H, 42.0 ± 0.3, -32.5 ± 0.3
R = methoxycarbonyl, 43.4 ± 0.6, -35.1 ± 0.5